[R]C1CS1 with acetate: calculated barriers for 5 substituents R (electronic energies, gas phase; relative to the pair in contact; lowest routes found; ±0.02 eV)

R = oxiranyl: C1O[C@@H]1[C@@H]1CS1.CC(=O)[O-] → CC(=O)O[C@H](C[S-])[C@@H]1CO1

| R | barrier (eV) | reaction energy (eV) |
|---|---|---|
| fluoro | 0.63 | -0.37 |
| chloro | 0.80 | -0.25 |
| difluoromethyl | 0.75 | -0.23 |
| bromo | 0.84 | -0.27 |
| oxiranyl | 0.65 | -0.09 |